Calculated relative energies of isomers, kcal/mol (gas phase, electronic energies; best shapes found; machine-learned potential, ±0.6 kcal/mol)

C[C@H]1CC(=O)[C@H](C)[C@@]1(C)F  0.0
CC(=O)/C(C)=C(/F)C(C)C  18.2
CC(C)[C@]1(F)CC(=O)[C@@H]1C  22.5
CC(=C=O)C(C)(F)C(C)C  24.3

C/C=C/O[SiH2]C(C)C  0.0
C[C@H]1C[C@H](O)[C@H](C)[SiH2]1  12.4
CC(C)[SiH2]C(C)C=O  14.2
C/C(=C/O)[SiH2]C(C)C  20.4
CC(C)[SiH-]C(C)C=[OH+]  59.0

CC(=N)/C(Br)=C(\Cl)SN  0.0
C=C(N)/C(Br)=C(\Cl)SN  5.7
C/C(N)=C(\Br)C1(Cl)NS1  6.5
CC1=C(Br)C(Cl)(SN)N1  11.8
CC(=N)C(Br)C(Cl)=S=N  17.7
N=C1C[C@]1(Br)[C@@H](Cl)SN  23.0

O[C@H]1SC(=C=C=S)[C@H]2O[C@@H]12  0.0
O=C[C@@H]1O[C@@H]1C(=S)C=C=S  0.1
O=C[C@@H]1O[C@@H]1C(S)=C=C=S  13.4